Isomers, calculated energies in kcal/mol (gas phase, electronic energies; best shapes found; ±0.3 kcal/mol)

CCC(=C=O)C(C)=O  0.0
C/C(O)=C1\CCC1=O  6.9
CC(=O)C1=C(O)CC1  10.2
C=C(O)C(=C)C(C)=O  10.7
C=C(O)C1=C(O)CC1  23.7